Calculated reactions, lowest barriers found (electronic energies, gas phase; products apart; closed-shell steps only; from a machine-learned potential, ±0.8 kcal/mol)

CS(=O)(=O)CC(O)(C#N)CF
→ CS(=O)(O)=CC(O)(C#N)CF: barrier 63.3 kcal/mol   ΔE 43.5 kcal/mol
→ C=S(=O)(O)CC(O)(C#N)CF: barrier 64.7 kcal/mol   ΔE 44.9 kcal/mol
→ CS(=O)(=O)CC(=O)CF.[C-]#[NH+]: barrier 80.5 kcal/mol   ΔE 32.4 kcal/mol
→ C=S1(=O)CC(O)(CF)C(=N)O1: barrier 85.0 kcal/mol   ΔE 41.0 kcal/mol